Calculated reaction path (gas phase, electronic energies; machine-learned potential, ±0.6 kcal/mol)

CC/C(CO)=N/CNC → C=NC.CCC(=N)CO

Start (Å)
C 1.357 1.461 2.188
C -0.069 1.669 1.677
C -0.343 0.779 0.497
C 0.095 1.327 -0.846
O -0.600 2.534 -1.147
N -0.892 -0.354 0.707
C -1.071 -1.260 -0.416
N 0.215 -1.821 -0.797
C 0.068 -2.921 -1.738
H 1.564 2.121 3.028
H 1.494 0.432 2.518
H 2.093 1.670 1.412
H -0.210 2.710 1.383
H -0.783 1.429 2.462
H 1.148 1.599 -0.788
H -0.007 0.593 -1.641
H -1.524 2.315 -1.283
H -1.502 -0.764 -1.294
H -1.782 -2.032 -0.100
H 0.668 -2.149 0.047
H -0.342 -2.541 -2.673
H 1.045 -3.350 -1.951
H -0.594 -3.720 -1.380

Saddle point (Å), 58.2 kcal/mol above the start
C 1.704 0.978 1.702
C 0.226 1.367 1.609
C -0.346 0.933 0.295
C -0.285 1.900 -0.850
O -1.359 2.833 -0.805
N -0.816 -0.281 0.206
C -0.894 -1.056 -1.061
N 0.286 -1.815 -0.799
C 0.080 -3.246 -0.936
H 2.124 1.306 2.652
H 1.821 -0.102 1.625
H 2.282 1.432 0.899
H 0.110 2.447 1.700
H -0.333 0.902 2.420
H 0.619 2.499 -0.756
H -0.249 1.384 -1.808
H -2.179 2.345 -0.901
H -0.881 -0.419 -1.945
H -1.832 -1.624 -1.039
H -0.152 -1.138 0.595
H -0.048 -3.530 -1.988
H 0.956 -3.772 -0.561
H -0.801 -3.618 -0.393

Product (Å), 4.2 kcal/mol from the start
C 2.049 0.402 0.815
C 0.833 0.783 1.655
C -0.392 1.145 0.856
C -0.202 1.909 -0.427
O -1.427 2.238 -1.027
N -1.593 0.891 1.190
C -1.259 -1.089 -1.817
N -0.146 -1.439 -1.321
C -0.056 -2.789 -0.800
H 2.868 0.088 1.460
H 1.808 -0.405 0.127
H 2.400 1.248 0.226
H 1.079 1.644 2.283
H 0.567 -0.030 2.333
H 0.376 2.816 -0.214
H 0.394 1.293 -1.105
H -2.100 1.907 -0.411
H -1.379 -0.082 -2.199
H -2.119 -1.764 -1.860
H -1.639 0.371 2.063
H 0.740 -3.319 -1.321
H 0.222 -2.742 0.253
H -0.991 -3.351 -0.898

Changing bonds at start, saddle and product (Å; atoms numbered as listed): N6-C7 1.45, 1.49, 3.62; N8-H20 1.01, 1.61, 4.12; N6-H20 2.47, 1.15, 1.02